[2+1] cycloaddition: 6 computed examples (electronic energies, gas phase; relative to separate molecules)

barrier, reaction energy in kJ/mol
C=[N+]=[N-].CC=N>>C=NN1NC1C  135 ± 2  +51 ± 2
CC(=N)c1cccs1.CN=[N+]=[N-]>>C/N=N/N1[C@H]2C=C(C(C)=N)S[C@H]21  174 ± 4  +113 ± 4
CC1=[BH-]C=C=[NH+]1.CC1C=CC1=N>>CC1=[NH+][C@]2(C=[BH-]1)[C@H]1[C@H](C)C(=N)[C@H]12  -10 ± 4  -268 ± 4
C=[N+]=[N-].CCC(C)=N>>C=NN1NC1(C)CC  133 ± 3  +51 ± 2
CC=N.CN=[N+]=[N-]>>C/N=N/N1NC1C  169 ± 2  +92 ± 2
C=[N+]=[N-].N=CCCN>>C=NN1NC1CCN  136 ± 2  +51 ± 2